Calculated barriers (electronic energies, gas phase; from a machine-learned potential, ±3 kJ/mol)

C=COC(C=C)c1ccc(C#N)cc1
  N#Cc1ccc(/C=C/CCC=O)cc1   Ea = 120 kJ/mol  ([3,3] sigmatropic shift)
  N#Cc1ccc(/C=C\CCC=O)cc1   Ea = 152 kJ/mol  ([3,3] sigmatropic shift)

* * *

C=COC(C=C)[Si](C)(C)C
  C[Si](C)(C)/C=C/CCC=O   Ea = 118 kJ/mol  ([3,3] sigmatropic shift)
  C[Si](C)(C)/C=C\CCC=O   Ea = 142 kJ/mol  ([3,3] sigmatropic shift)
  C=C=C[Si](C)(C)C.CC=O   Ea = 215 kJ/mol  (loss of acetaldehyde)
  C=C[C-](/[O+]=C\C)[Si](C)(C)C   Ea = 220 kJ/mol  ([1,4] hydrogen shift)
  C=C=C[Si](C)(C)C.C=CO   Ea = 315 kJ/mol
  C#C.C=CC(O)[Si](C)(C)C   Ea = 349 kJ/mol  (loss of acetylene)

* * *

C=COC(C#N)/C=C/C1CCC1
  N#C/C=C/C(CC=O)C1CCC1   Ea = 115 kJ/mol  ([3,3] sigmatropic shift)
  O=CCN=C=C/C=C/C1CCC1   Ea = 161 kJ/mol  ([3,3] sigmatropic shift)
  C=C=O.N=C=C/C=C/C1CCC1   Ea = 258 kJ/mol  (loss of ketene)

* * *

C=COC(/C=C\F)c1ccc(C(F)(F)F)cc1
  O=CCC1C=C(C(F)(F)F)C=C/C1=C/C=C\F   Ea = 157 kJ/mol  ([3,3] sigmatropic shift)